Isomers, calculated energies in kJ/mol (electronic energies, gas phase; best shapes found; from a machine-learned potential, ±3 kJ/mol)

C=N[C@@]1(C)CN[C@@H](C)[C@H]1C  0
CN[C@@H](C)[C@@]1(C)CN=C1C  52
C=N/C(C)=C(/C)C(C)NC  65